Easiest reactions found, calculated (electronic energies, gas phase; reactants and products apart)

From C[C@H]1OC[C@](C)(O)C(=S)O1
1. C=COCC(C)(O)C(=O)S; barrier 41.6 ± 0.7 kcal/mol   ΔE 9.2 ± 0.7 kcal/mol
2. C[C@H]1OC[C@]2(C)O[C@]2(S)O1; barrier 51.4 ± 0.7 kcal/mol   ΔE 19.9 ± 0.7 kcal/mol
3. CC(=O)OCC(C)(O)C=S; barrier 55.9 ± 0.7 kcal/mol   ΔE -5.6 ± 0.7 kcal/mol
4. C[C@H](O)OC[C@]1(C)OC1=S; barrier 67.0 ± 0.7 kcal/mol   ΔE 28.3 ± 0.7 kcal/mol
5. CC1=COC(C)OC1=S.O; barrier 72.3 ± 0.7 kcal/mol   ΔE 5.7 ± 0.7 kcal/mol  (loss of water)
6. C=C1COC(C)OC1=S.O; barrier 77.3 ± 0.7 kcal/mol   ΔE 17.4 ± 0.7 kcal/mol  (loss of water)
7. C.CC1OCC(=O)C(=S)O1; barrier 95.1 ± 0.7 kcal/mol   ΔE 18.8 ± 0.7 kcal/mol  (loss of methane)
From CN1CC(=O)N=CN1
1. C=NC.N=CN=C=O; barrier 45.0 ± 0.6 kcal/mol   ΔE 5.4 ± 0.6 kcal/mol  (retro-[4+2] cycloaddition)
2. C[N+]1=NCN=C([O-])C1; barrier 55.0 ± 0.6 kcal/mol   ΔE 35.2 ± 0.6 kcal/mol  ([1,2] hydrogen shift)
3. C=NN/C=N\C(=C)O; barrier 65.5 ± 0.6 kcal/mol   ΔE 27.4 ± 0.6 kcal/mol
4. CN1CC(O)=NC=N1; barrier 70.0 ± 0.6 kcal/mol   ΔE -2.7 ± 0.6 kcal/mol  ([1,5] hydrogen shift)
5. C/N=C\C(=O)NC=N; barrier 76.9 ± 2.1 kcal/mol   ΔE -9.7 ± 0.6 kcal/mol
From C[C@]1(N)C[C@H](F)[SiH2]OOO1
1. C[C@]1(N)C[C@H](F)[Si@H](O)OO1; barrier 27.2 ± 2.1 kcal/mol   ΔE -101.3 ± 0.7 kcal/mol
2. C=C(N)CC(F)[SiH2]OOO; barrier 43.5 ± 0.7 kcal/mol   ΔE 16.2 ± 0.7 kcal/mol
From C#CC(=O)C=C.CC1=NC1(C)C
1. C=CC([O-])=C=C[N+]1=C(C)C1(C)C; barrier 20.5 ± 0.8 kcal/mol   ΔE 18.6 ± 0.8 kcal/mol  (addition)
2. C#CC(=O)CCN1C(=C)C1(C)C; barrier 34.2 ± 0.8 kcal/mol   ΔE -11.8 ± 0.8 kcal/mol  (addition)
3. C#CC(=C=C)OC1(C)NC1(C)C; barrier 44.1 ± 0.8 kcal/mol   ΔE 4.4 ± 0.8 kcal/mol  (addition)
From N/C(C=S)=C/N=C\Cl
1. N=C1C=N[C@H](Cl)[C@@H]1S; barrier 32.4 ± 0.6 kcal/mol   ΔE -3.3 ± 0.6 kcal/mol
2. NC(=C=S)/C=N\CCl; barrier 42.1 ± 0.6 kcal/mol   ΔE 20.9 ± 0.6 kcal/mol  ([1,5] hydrogen shift)
From C[C@]12CC(N)=N[C@@]1(O)C2
1. C=C(N)/N=C(/O)C(=C)C; barrier 49.0 ± 2.1 kcal/mol   ΔE 7.5 ± 0.6 kcal/mol
2. C[C@]12CC(N)=[NH+][C@@]1([O-])C2; barrier 50.7 ± 0.6 kcal/mol   ΔE 29.6 ± 0.6 kcal/mol  ([1,3] hydrogen shift)
3. CC1=CC(N)N=C(O)C1; barrier 51.6 ± 0.7 kcal/mol   ΔE -13.3 ± 0.6 kcal/mol
4. C[C@]12CC(=N)N[C@@]1(O)C2; barrier 51.7 ± 0.6 kcal/mol   ΔE 1.4 ± 0.6 kcal/mol  ([1,3] hydrogen shift)
5. CC1CC(=O)N=C(N)C1; barrier 66.3 ± 0.6 kcal/mol   ΔE -29.3 ± 0.6 kcal/mol
From C=C1CSCOC1C
1. C=C(C)C(C)OC=S; barrier 49.1 ± 0.6 kcal/mol   ΔE 2.2 ± 0.6 kcal/mol
2. C=CC(=C)CSCO; barrier 67.1 ± 0.6 kcal/mol   ΔE 11.9 ± 0.6 kcal/mol
From S=C=C=C=C1[C@@H]2O[C@H]12
1. O=CC=C=C=C=C=S; barrier 9.6 ± 0.7 kcal/mol   ΔE -61.5 ± 2.1 kcal/mol